Partners for C=CC(C)=C=O: lowest computed barriers found (gas phase, no zero-point energy; relative to separate molecules; closed-shell steps only; machine-learned potential)

barrier and reaction energy in kcal/mol
acetic acid → C=CC(C)C(=O)OC(C)=O   16.3 ± 0.4   -21.3 ± 0.4
formic acid → C=CC(C)C(=O)OC=O   17.3 ± 0.4   -20.6 ± 0.4
pyridine → CC1=CC[C@H]2C=CN=C[C@H]2C1=O   36.7 ± 0.8   -19.6 ± 0.8
boron trifluoride → CC(=C=O)C(CF)B(F)F   45.6 ± 0.7   +25.2 ± 0.7
trimethylphosphine → C=CC(C)(C(C)=O)P(C)C   59.2 ± 0.7   -24.9 ± 0.7